Computed reactant, transition state and product (electronic energies, gas phase; machine-learned potential, ±0.6 kcal/mol)

C=CC(C)(Cl)COC → COC/C(C)=C\CCl ([1,3] shift of a group)

Reactant (Å):
C -1.961 0.720 1.587
C -1.802 -0.140 0.583
C -0.530 -0.401 -0.170
C -0.139 -1.866 -0.088
Cl -0.913 -0.040 -1.914
C 0.614 0.504 0.272
O 1.844 0.204 -0.336
C 2.213 1.051 -1.408
H -1.160 1.343 1.957
H -2.923 0.824 2.067
H -2.645 -0.730 0.246
H -0.965 -2.495 -0.412
H 0.104 -2.109 0.948
H 0.730 -2.058 -0.710
H 0.749 0.339 1.344
H 0.340 1.551 0.114
H 3.279 0.905 -1.565
H 1.675 0.809 -2.324
H 2.032 2.099 -1.157

Transition state (Å), 46.0 kcal/mol above it:
C -2.150 1.016 0.888
C -1.718 -0.264 0.691
C -0.394 -0.527 0.326
C -0.031 -1.837 -0.258
Cl -1.192 1.325 -1.661
C 0.740 0.372 0.725
O 1.961 0.044 0.128
C 2.162 0.679 -1.131
H -1.474 1.847 0.998
H -3.205 1.231 0.968
H -2.448 -1.048 0.540
H -0.910 -2.420 -0.518
H 0.585 -2.382 0.462
H 0.594 -1.691 -1.136
H 0.869 0.219 1.803
H 0.474 1.417 0.553
H 3.152 0.381 -1.463
H 1.408 0.384 -1.861
H 2.118 1.764 -1.022

Product (Å), at -1.7 kcal/mol:
C -1.871 1.336 0.187
C -1.459 -0.090 0.095
C -0.258 -0.594 0.400
C 0.030 -2.058 0.245
Cl -1.993 2.064 -1.458
C 0.911 0.224 0.885
O 2.040 0.085 0.044
C 1.826 0.655 -1.231
H -1.177 1.956 0.740
H -2.861 1.436 0.622
H -2.223 -0.766 -0.273
H -0.838 -2.594 -0.133
H 0.320 -2.494 1.203
H 0.867 -2.209 -0.437
H 1.231 -0.141 1.862
H 0.655 1.281 0.983
H 2.762 0.576 -1.774
H 1.039 0.132 -1.782
H 1.542 1.709 -1.147

Bond lengths, start to saddle to product (Å; atoms in order): C3–Cl5 1.82, 2.83, 3.68; C1–Cl5 3.73, 2.74, 1.80